Easiest reactions found, calculated (gas phase, electronic energies; products apart; closed-shell steps only; machine-learned potential)

reactant: FC[C@@H]1COC[C@H]2C[Si@@H]12
product: FCC1C[O+]2CCC[Si-]12
barrier: 31 ± 1 kcal/mol
reaction energy: 7 ± 1 kcal/mol

reactant: FC[C@@H]1COC[C@H]2C[Si@@H]12
product: C=CCOC[C@H]1C[Si@H]1F
barrier: 33 ± 1 kcal/mol
reaction energy: -23 ± 1 kcal/mol

reactant: FC[C@@H]1COC[C@H]2C[Si@@H]12
product: F[C@@H]1COC[C@H]2C[Si@H]2C1
barrier: 74 ± 1 kcal/mol
reaction energy: -5 ± 1 kcal/mol

reactant: FC[C@@H]1COC[C@H]2C[Si@@H]12
product: FCC1COCCC=[SiH]1
barrier: 74 ± 1 kcal/mol
reaction energy: 11 ± 1 kcal/mol

reactant: FC[C@@H]1COC[C@H]2C[Si@@H]12
product: CC1COCC(CF)=[SiH]1
barrier: 75 ± 2 kcal/mol
reaction energy: 10 ± 1 kcal/mol

reactant: C/C=C(\OC)C(Cl)C=O
product: CC=C=C(Cl)C=O.CO
barrier: 60 ± 1 kcal/mol
reaction energy: 27 ± 1 kcal/mol

reactant: C/C=C(\OC)C(Cl)C=O
product: COC1=C(Cl)COC1C
barrier: 64 ± 1 kcal/mol
reaction energy: -1 ± 1 kcal/mol

reactant: C/C=C(\OC)C(Cl)C=O
product: C/C=C(OC)/C(Cl)=C\O
barrier: 68 ± 1 kcal/mol
reaction energy: 1 ± 1 kcal/mol

reactant: C=C(O)/C(=N\SC)NC
product: C=C(O)/C(=N\C)NSC
barrier: 44 ± 1 kcal/mol
reaction energy: 5 ± 1 kcal/mol

reactant: C=C(O)/C(=N\SC)NC
product: CN/C(=N/SC)C(C)=O
barrier: 60 ± 1 kcal/mol
reaction energy: -8 ± 1 kcal/mol

reactant: CCC(O)(F)/C=C(\C)Br
product: CCC(=O)/C=C(\C)Br.F
barrier: 40 ± 1 kcal/mol
reaction energy: 6 ± 1 kcal/mol

reactant: CCC(O)(F)/C=C(\C)Br
product: C=C(C)Br.CCC(=O)F
barrier: 77 ± 1 kcal/mol
reaction energy: 3 ± 1 kcal/mol

reactant: CCC(O)(F)/C=C(\C)Br
product: C/C(Br)=C\C(=O)F.CC
barrier: 88 ± 1 kcal/mol
reaction energy: 4 ± 1 kcal/mol

reactant: CN(C)N1C=CO[SiH2]1
product: C1=N[SiH2]OC1.C=NC
barrier: 37 ± 1 kcal/mol
reaction energy: -7 ± 1 kcal/mol

reactant: CN(C)N1C=CO[SiH2]1
product: C[NH+](C)N1C=CO[SiH-]1
barrier: 51 ± 1 kcal/mol
reaction energy: 40 ± 1 kcal/mol

reactant: CN(C)N1C=CO[SiH2]1
product: CN(C)N1[C]CO[SiH2]1
barrier: 52 ± 1 kcal/mol
reaction energy: 24 ± 1 kcal/mol

reactant: COC/C(C)=N\C(C)O
product: C/C=N/C(C)=C/OC.O
barrier: 63 ± 1 kcal/mol
reaction energy: 12 ± 1 kcal/mol